Lowest calculated barriers found (gas phase, electronic energies; products apart; machine-learned potential, ±0.6 kcal/mol)

**C=N/C(O)=C/C(N)=O**

| product | barrier (kcal/mol) | reaction energy (kcal/mol) | kind |
|---|---|---|---|
| C=NC(=O)/C=C(/N)O | 4.7 | 3.9 | [1,5] hydrogen shift |
| C=NC(=O)/C=C(\[NH3+])[O-] | 21.8 | 20.9 | [1,5] hydrogen shift |
| NC(=O)C1CN=C1O | 43.8 | 9.4 | ring closure (ring of 4) |
| C=NC(=O)CC(=N)O | 73.8 | 12.3 |  |
| C=NC(=C)O.N=C=O | 81.5 | 29.7 | loss of isocyanic acid |